Computed reactant, transition state and product (electronic energies, gas phase; ±0.6 kcal/mol)

C=C(C)[C@H](C)[C@@H](F)C#N → C/C=C(/C)CN=C=CF ([3,3] sigmatropic shift)

Start (Å)
C -1.1 1.5 -0.4
C -0.2 0.6 -0.7
C 0.8 0.9 -1.8
C -0.1 -0.7 -0.1
C -1.4 -1.1 0.7
C 1.1 -0.9 0.8
F 2.3 -0.8 0.1
C 1.1 0.2 1.9
N 1.1 1.0 2.7
H -1.2 2.5 -0.9
H -1.9 1.3 0.4
H 0.6 1.9 -2.3
H 0.8 0.1 -2.6
H 1.8 1.0 -1.4
H 0.0 -1.5 -0.9
H -1.5 -0.5 1.6
H -1.3 -2.1 1.1
H -2.2 -1.1 0.1
H 1.1 -1.8 1.3

Saddle point (Å), 56.0 kcal/mol above the start
C -0.7 1.6 0.2
C -0.3 0.6 -0.7
C 0.8 1.0 -1.7
C -0.4 -0.7 -0.5
C -1.5 -1.3 0.5
C 1.3 -1.0 1.1
F 2.5 -1.1 0.4
C 1.1 0.3 1.6
N 0.6 1.4 1.7
H -0.5 2.6 0.0
H -1.5 1.4 0.8
H 0.5 2.0 -2.2
H 0.9 0.3 -2.5
H 1.7 1.2 -1.3
H -0.0 -1.4 -1.2
H -1.6 -0.7 1.4
H -1.3 -2.3 0.7
H -2.5 -1.2 -0.0
H 1.0 -1.9 1.6

Product (Å), +36.7 kcal/mol from the start
C -0.4 1.4 0.5
C -0.3 0.5 -0.7
C 0.7 0.9 -1.7
C -1.0 -0.6 -0.8
C -2.0 -1.2 0.2
C 2.1 -0.8 1.6
F 3.4 -0.7 1.1
C 1.3 0.2 1.5
N 0.6 1.2 1.6
H -0.2 2.5 0.2
H -1.4 1.4 0.9
H 0.5 1.8 -2.2
H 0.8 0.1 -2.5
H 1.7 1.0 -1.3
H -0.8 -1.2 -1.7
H -2.1 -0.5 1.0
H -1.7 -2.1 0.5
H -3.0 -1.3 -0.3
H 1.9 -1.8 2.0

Changing bonds at start, saddle and product (Å; atoms numbered as listed): C4-C6 1.53, 2.35, 3.94; C1-N9 3.86, 1.88, 1.48